Computed barriers and reaction energies (gas phase, electronic energies; products apart)

N=C1CC(=[C:1]=C[OH:2])CN1S>>N=C1C/C(=[CH:1]\C=[O:2])CN1S
broken O2-H3; formed C1-H3
barrier 49.2 ± 0.7 kcal/mol, energy change -24.0 ± 0.7 kcal/mol

N=C1C[C:1](=C=C[OH:2])[CH2:3]N1S>>N=C(C[C:1]#CC=[O:2])N(S)[CH3:3]
broken C1-C3, O2-H4; formed C3-H4
barrier 81.5 ± 0.7 kcal/mol, energy change 13.5 ± 0.7 kcal/mol

N=C1N(S)C[C:2](=C=C[OH:3])[CH2:1]1>>N=C(N(S)C[C:2]#CC=[O:3])[CH3:1]
broken C1-C2, O3-H4; formed C1-H4
barrier 82.5 ± 0.7 kcal/mol, energy change 10.6 ± 0.7 kcal/mol

OC=[C:4]=C1CN(S)[C:2](=[NH:1])[CH2:3]1>>O/C=[CH:4]/C(CN(S)[C:2]#[N:1])=[CH2:3]
broken N1-H5, C2-C3; formed C4-H5
barrier 91.6 ± 0.7 kcal/mol, energy change -1.1 ± 0.7 kcal/mol

OC=C=C1CN(S)[C:2](=[NH:1])[CH2:3]1>>OC=C=C(CN(S)[C:2]#[N:1])[CH3:3]
broken N1-H4, C2-C3; formed C3-H4
barrier 104.8 ± 0.7 kcal/mol, energy change 12.5 ± 0.7 kcal/mol

C[C:1]1([O:2]C(C(=O)Cl)=[O:3])CO[NH:4]1>>C[C:1]1=[N:4]OC1.O=C(Cl)C(=[O:2])[OH:3]
broken C1-O2, N4-H5; formed O3-H5
barrier 18.5 ± 0.8 kcal/mol, energy change 4.9 ± 0.8 kcal/mol

C[C:1]1(OC(=O)C(=O)Cl)[CH2:2][O:3][NH:4]1>>C[C:1](OC(=O)C(=O)Cl)=[NH:4].[CH2:2]=[O:3]
broken C1-C2, O3-N4
barrier 41.6 ± 2.1 kcal/mol, energy change -30.0 ± 0.8 kcal/mol

CCC(C)(C[CH2:3][Cl:4])[CH:1]=[NH:2]>>CC[C@@]1(C)C[CH2:3][NH:2][C@H:1]1[Cl:4]
broken C3-Cl4; formed C1-Cl4, N2-C3
barrier 34.2 ± 0.6 kcal/mol, energy change -12.2 ± 0.6 kcal/mol

CC[C:1](C)(C=[NH:2])[CH2:3][CH2:4]Cl>>CC/[C:1](C)=C\[NH2:2].Cl[CH:4]=[CH2:3]
broken C1-C3, C4-H5; formed N2-H5
barrier 54.4 ± 0.6 kcal/mol, energy change 26.2 ± 0.6 kcal/mol

CC[C:1](CCCl)([CH3:2])[CH:3]=N>>CC[C:1](CCCl)=[CH2:2].N=[CH2:3]
broken C1-C3, C2-H4; formed C3-H4
barrier 85.9 ± 2.1 kcal/mol, energy change 27.9 ± 0.6 kcal/mol